[1,5] shift of a group, calculated barrier and reaction energy (gas phase, no zero-point energy; closed-shell steps only; from a machine-learned potential)

(barrier, reaction energy; kcal/mol)
C=NC#CC(=O)OCCl → O=C=C=C=NCOCCl: 64.5 ± 0.7, -3.1 ± 0.7
C/C(C(=O)Cl)=C1\CS1 → C=C1SOC(Cl)=C1C: 36.4 ± 2.1, 11.3 ± 0.6
C=C(O)CC1=C(N=O)C1 → C=C(O)O/N=C1/CC1=C: 45.4 ± 2.1, -13.6 ± 0.6
C=C(C)C1=CC1C(=O)F → CC(CC(=O)F)=C1C=C1: 67.4 ± 0.7, 13.2 ± 0.6
C=CC=C=NCC → CCC/C=C\C#N: 48.4 ± 2.1, -29.4 ± 0.5
C=CC(C)=C1CNC1 → C=C1CNCC=C1C: 53.5 ± 2.1, -26.7 ± 0.6
CC1=CC=CC(C)O1 → CC1(C)C=CC=CO1: 66.2 ± 0.3, 1.6 ± 0.3
CC#CC(=O)NC1=CN1 → CC#Cc1[nH+]c([NH-])co1: 10.8 ± 0.6, -31.6 ± 0.7
C=C1NC(O)N1C(C)(C)SC → CCC1=[N+](C(C)(C)[S-])C(O)N1: 73.3 ± 0.8, 9.8 ± 0.8
C#C/C(O)=C/C(Cl)C=S → OC(=C=CCl)/C=C/C=S: 48.1 ± 0.7, -4.4 ± 0.6
C=C1N=C=C(C)C1=O → C=C1O/C1=C(\C)C#N: 15.0 ± 2.1, -18.2 ± 2.1
C=C(O)/C(C)=C\SC → CC/C(O)=C(/C)C=S: 59.5 ± 0.6, -8.7 ± 0.6